[R]C(C=C)OC(C)=O: calculated barriers for 19 substituents R (electronic energies, gas phase; closed-shell steps only; lowest routes found)

R = methyl: C=CC(C)OC(C)=O → C=C1O[C@H](C)[C@H](C)O1

R,barrier / kcal/mol,reaction energy / kcal/mol
chloro,64.1 ± 0.6,11.0 ± 0.6
methylsulfinyl,67.5 ± 0.7,11.0 ± 0.7
formyl,63.7 ± 0.4,13.1 ± 0.4
methylthio,64.9 ± 0.7,12.2 ± 0.6
acetamido,65.1 ± 0.8,11.5 ± 0.8
difluoromethyl,63.2 ± 0.7,13.2 ± 0.7
fluoro,65.1 ± 0.6,9.9 ± 0.6
hydroxy,67.1 ± 0.3,12.7 ± 0.3
trifluoromethyl,63.6 ± 0.8,13.4 ± 0.8
H,62.5 ± 0.3,12.3 ± 0.3
amino,64.7 ± 0.6,12.2 ± 0.6
cyanomethyl,63.2 ± 0.7,12.7 ± 0.7
trifluoromethoxy,64.5 ± 0.8,10.2 ± 0.8
acetyl,65.0 ± 0.4,12.3 ± 0.4
methoxymethyl,63.9 ± 0.5,11.8 ± 0.4
dimethylphosphino,62.0 ± 0.8,12.3 ± 0.7
dihydroxyboryl,60.7 ± 0.7,11.1 ± 0.7
methyl,62.3 ± 0.4,11.9 ± 0.3
bromo,64.1 ± 0.6,11.4 ± 0.6